Calculated reactions, lowest barriers found (gas phase, no zero-point energy; reactants and products apart; ±3 kJ/mol)

{"reactant": "C=C(O)/N=C/C.FC1=CSCN1", "reactions_kj_mol": [{"product": "C[C@@H]1N=C(O)C[C@@]2(F)NCS[C@@H]12", "barrier": 66, "reaction_energy": -253, "type": "[4+2] cycloaddition"}, {"product": "C[C@@H]1N=C(O)C[C@@H]2SCN[C@]12F", "barrier": 93, "reaction_energy": -251, "type": "[4+2] cycloaddition"}, {"product": "C/C=N/C(=O)C[C@@H]1SCN[C@H]1F", "barrier": 141, "reaction_energy": -178, "type": "addition"}]}


{"reactant": "ON[C@@H](F)C1=C(O)C[C@@H]1O", "reactions_kj_mol": [{"product": "F.O=C1CC(O)/C1=C\\NO", "barrier": 87, "reaction_energy": 7, "type": "loss of hydrogen fluoride"}, {"product": "C=C(O)/C(=C/O)C(F)NO", "barrier": 116, "reaction_energy": -29, "type": "ring opening"}, {"product": "N=C(F)C1=C(O)CC1O.O", "barrier": 277, "reaction_energy": -148, "type": "loss of water"}, {"product": "O=CC/C(O)=C/C(F)NO", "barrier": 320, "reaction_energy": -51}, {"product": "C[C@H](O)C(=C=O)[C@H](F)NO", "barrier": 330, "reaction_energy": -33}]}


{"reactant": "C=C/C(F)=C(/Cl)C#N", "reactions_kj_mol": [{"product": "N#CC1(Cl)CC=C1F", "barrier": 181, "reaction_energy": 47, "type": "ring closure (ring of 4)"}, {"product": "FC1=CCN=C=C1Cl", "barrier": 237, "reaction_energy": 202, "type": "ring closure (ring of 6)"}, {"product": "C=C=C(F)C(Cl)=C=N", "barrier": 330, "reaction_energy": 186, "type": "[1,5] hydrogen shift"}, {"product": "C=C=C(F)C(Cl)C#N", "barrier": 348, "reaction_energy": 95, "type": "[1,3] hydrogen shift"}, {"product": "N=C1C=CC(F)=C1Cl", "barrier": 408, "reaction_energy": -8}]}


{"reactant": "CC#CO/C(=C/CC)NC", "reactions_kj_mol": [{"product": "CC=C=O.CCC=C=NC", "barrier": 128, "reaction_energy": -34}, {"product": "C.C=C/C(=N/C)OC#CC", "barrier": 294, "reaction_energy": 52, "type": "loss of methane"}]}